Calculated reactions and barriers (gas phase, electronic energies; reactants and products apart; closed-shell steps only)

C[Si:3](C)([CH2:1][Br:2])[CH3:4]>>C[Si:3](C)([CH2:1][CH3:4])[Br:2]
broken C1-Br2, Si3-C4; formed C1-C4, Br2-Si3
ΔE -1.20 ± 0.02 eV, barrier 2.51 ± 0.02 eV

C[Si:2](C)([CH2:1]Br)[CH3:3]>>C[Si:2](C)=[CH:1]Br.[CH4:3]
broken C1-H4, Si2-C3; formed C3-H4
ΔE 2.26 ± 0.02 eV, barrier 4.06 ± 0.02 eV

C[Si:2](C)([CH2:1]Br)[CH3:3]>>Br[CH3:1].C[Si:2](C)=[CH2:3]
broken C1-Si2, C3-H4; formed C1-H4
ΔE 2.34 ± 0.02 eV, barrier 4.15 ± 0.02 eV

C#C/C([OH:3])=[CH:4]\N.C1SPC1[CH:2]=[CH2:1]>>C#CC(=[O:3])[C@H:4](N)[C@@H:2]([C@H]1CSP1)[CH3:1]
broken O3-H5; formed C1-H5, C2-C4
ΔE -1.56 ± 0.04 eV, barrier 0.84 ± 0.04 eV

C#C/C([OH:3])=[CH:4]\N.C1SPC1[CH:2]=[CH2:1]>>C#CC(=[O:3])[C@H:4](N)[CH2:1][CH2:2][C@@H]1CSP1
broken O3-H5; formed C1-C4, C2-H5
ΔE -1.43 ± 0.04 eV, barrier 1.04 ± 0.04 eV

C1S[PH:3]C1[CH:2]=[CH2:1].N/C=C(/O)[C:5]#[CH:4]>>N/C=C(/O)[C:5]12[CH2:1][CH:2]1C1CS[PH:3]1=[CH:4]2
formed C1-C5, C2-C5, P3-C4
ΔE -1.00 ± 0.04 eV, barrier 1.26 ± 0.04 eV

CC(C[SiH3])(C(=[CH2:3])[CH3:4])[CH:2]=[CH2:1]>>C[C@@]1(C[SiH3])C(=[CH2:4])[CH2:3][C@@H:2]1[CH3:1]
broken C4-H5; formed C1-H5, C2-C3
ΔE 0.07 ± 0.03 eV, barrier 2.66 ± 0.09 eV

CC(C[SiH3])(C(=[CH2:3])[CH3:4])[CH:2]=[CH2:1]>>C[C@]1(C[SiH3])C(=[CH2:4])[CH2:3][C@@H:2]1[CH3:1]
broken C4-H5; formed C1-H5, C2-C3
ΔE 0.05 ± 0.03 eV, barrier 2.69 ± 0.09 eV

C=[C:3]([C:2](C)(C=[CH2:1])C[SiH3])[CH3:4]>>C/[C:2](=C\[CH3:1])C[SiH3].C=[C:3]=[CH2:4]
broken C2-C3, C4-H5; formed C1-H5
ΔE 1.44 ± 0.03 eV, barrier 3.02 ± 0.03 eV

O[B:1](CBr)[OH:2].[FH:3]>>O[B:1](CBr)[F:3].[OH2:2]
broken B1-O2, F3-H4; formed B1-F3, O2-H4
ΔE -0.12 ± 0.02 eV, barrier 0.94 ± 0.02 eV

O[B:2](O)[CH2:1]Br.[FH:3]>>Br[CH3:1].O[B:2](O)[F:3]
broken C1-B2, F3-H4; formed C1-H4, B2-F3
ΔE -1.26 ± 0.02 eV, barrier 1.81 ± 0.02 eV

OB(O)[CH2:1][Br:2].[FH:3]>>OB(O)[CH2:1][F:3].[BrH:2]
broken C1-Br2, F3-H4; formed C1-F3, Br2-H4
ΔE 0.50 ± 0.02 eV, barrier 2.57 ± 0.02 eV

N[C@@H]1CC(=[C:1]=CCl)[S:2][C@H]1[SH:3]>>NC1C/C(=[CH:1]\[CH-]Cl)[S+:2]2C1[S:3]2
broken S3-H4; formed C1-H4, S2-S3
ΔE 0.19 ± 0.03 eV, barrier 1.76 ± 0.03 eV

N[C@@H]1CC(=C=CCl)[S:1][C@H:2]1[SH:3]>>NC(CC(=C=CCl)[SH:1])[CH:2]=[S:3]
broken S1-C2, S3-H4; formed S1-H4
ΔE 0.82 ± 0.03 eV, barrier 2.00 ± 0.03 eV

N[C@@H:1]1CC(=[C:2]=CCl)[S:3][C@H:4]1S>>N/[C:1](CC(/[CH:2]=C\Cl)=[S:3])=[CH:4]\S
broken C1-H5, S3-C4; formed C2-H5
ΔE -0.16 ± 0.03 eV, barrier 3.05 ± 0.09 eV

N[C@@H:1]1[CH2:2]C(=[C:3]=CCl)S[C@H:4]1S>>N/[CH:1]=[C:4](\S)SC(=[CH2:2])/[CH:3]=C/Cl
broken C1-C2, C4-H5; formed C3-H5
ΔE -0.07 ± 0.03 eV, barrier 3.27 ± 0.09 eV

CN[C:1]1=C[C@@H:2]([Cl:3])[C@@]1(C)COC>>CN[C@:1]1([Cl:3])C=[CH:2][C@@]1(C)COC
broken C2-Cl3; formed C1-Cl3
ΔE 0.38 ± 0.03 eV, barrier 1.20 ± 0.03 eV

COC[C@@]1(C)C([NH:1]C)=[CH:2][C@H]1Cl>>COC[C@@]1(C)/C(=[N:1]\C)[CH2:2][C@H]1Cl
broken N1-H3; formed C2-H3
ΔE 0.02 ± 0.03 eV, barrier 3.42 ± 0.03 eV

CNC1=C[C@@H](Cl)[C@@]1(C)[CH2:1][O:2][CH3:3]>>CNC1=CC(Cl)C1(C)[CH3:1].[O:2]=[CH2:3]
broken C1-O2, C3-H4; formed C1-H4
ΔE 0.46 ± 0.03 eV, barrier 3.89 ± 0.09 eV